[1,5] hydrogen shift, calculated barrier and reaction energy (gas phase, electronic energies; closed-shell steps only; ±0.6 kcal/mol)

barrier, reaction energy in kcal/mol
C=C(/C=C\O)CO | C/C(=C\C=O)CO | 29 | -3
C/C=C(/F)C(=O)C(C)CO[SiH3] | C=C/C(F)=C(\O)C(C)CO[SiH3] | 37 | 10
CC1=C(/N=C(\C)N)C1 | C=C(N)/N=C1/CC1C | 42 | -1
CC(=N)N=C(C)C | C=C(C)/N=C(/C)N | 50 | 0
C=C1C=CCC(O)S1 | CC1=CC=CC(O)S1 | 75 | -4